Easiest reactions found, calculated (electronic energies, gas phase; reactants and products apart)

CNC=C(O)O.OC1=C(F)N(Cl)S1
* C[NH2+]/C=C(\[O-])O.O=C1SN(Cl)C1F, barrier 0.0 ± 1.0 kcal/mol; reaction energy -13.6 ± 1.0 kcal/mol

* * *

CC(=O)CCC(=O)NCC1CO1
* C[C@@]1(O)CC=C(NC[C@@H]2CO2)O1, barrier 51.2 ± 0.8 kcal/mol; reaction energy 21.4 ± 0.8 kcal/mol
* CC(=O)CCC(=O)NCCC=O, barrier 61.9 ± 2.2 kcal/mol; reaction energy -22.6 ± 0.8 kcal/mol
* CC(=O)CCC(=O)NCC(C)=O, barrier 62.4 ± 2.2 kcal/mol; reaction energy -30.5 ± 0.8 kcal/mol
* CC(=O)CCC(=O)N/C=C\CO, barrier 63.9 ± 0.8 kcal/mol; reaction energy -14.0 ± 0.8 kcal/mol
* C/C(O)=C/CC(=O)NCC1CO1, barrier 74.7 ± 0.8 kcal/mol; reaction energy 6.2 ± 0.8 kcal/mol  ([1,3] hydrogen shift)
* C=C1CO1.CC(=O)CCC(=N)O, barrier 79.9 ± 0.8 kcal/mol; reaction energy 39.0 ± 0.8 kcal/mol
* CCC(C)=O.O=C=NCC1CO1, barrier 87.8 ± 0.8 kcal/mol; reaction energy 19.5 ± 0.8 kcal/mol
* C=C1CO1.CC(=O)CCC(N)=O, barrier 99.6 ± 0.8 kcal/mol; reaction energy 25.8 ± 0.8 kcal/mol

* * *

CC#CCNC(=O)CO
* CC#CCNC1(O)CO1, barrier 49.2 ± 0.6 kcal/mol; reaction energy 35.8 ± 0.6 kcal/mol
* CC#CC/N=C(/O)CO, barrier 49.7 ± 0.6 kcal/mol; reaction energy 16.4 ± 0.6 kcal/mol  ([1,3] hydrogen shift)
* C=C=C(C)OC(=N)CO, barrier 52.3 ± 0.7 kcal/mol; reaction energy 21.0 ± 0.6 kcal/mol  ([3,3] sigmatropic shift)
* C/C=C1\CN1C(=O)CO, barrier 78.2 ± 0.6 kcal/mol; reaction energy 15.3 ± 0.6 kcal/mol
* C=C=C=C.NC(=O)CO, barrier 79.8 ± 0.7 kcal/mol; reaction energy 28.9 ± 0.6 kcal/mol